Computed reactions, easiest found (gas phase, no zero-point energy; products apart; closed-shell steps only; from a machine-learned potential)

COCC(C)C(O)=C=O
- COC[C@@H]1C[C@@]1(O)C=O: barrier 51.7 ± 0.4 kcal/mol; energy change -3.5 ± 0.4 kcal/mol
- COCC(C)C=O.[C-]#[O+]: barrier 64.4 ± 0.4 kcal/mol; energy change -15.6 ± 0.4 kcal/mol
- C=CCOC.OC#CO: barrier 71.5 ± 0.4 kcal/mol; energy change +63.6 ± 0.4 kcal/mol

---

C/N=N/C(C=N)CSC#N
- C=C(C=N)/N=N/C.N=C=S: barrier 42.7 ± 0.7 kcal/mol; energy change +15.3 ± 0.7 kcal/mol
- CN/N=C(\C=N)CSC#N: barrier 57.3 ± 0.7 kcal/mol; energy change -3.0 ± 0.7 kcal/mol
- C/N=N/C(=C\N)CSC#N: barrier 60.6 ± 0.7 kcal/mol; energy change -9.7 ± 0.7 kcal/mol
- C=C(C=N)/N=N/C.N#CS: barrier 66.0 ± 0.7 kcal/mol; energy change +23.8 ± 0.7 kcal/mol
- CN1N=C(C=N)CSC1=N: barrier 75.1 ± 0.7 kcal/mol; energy change -20.5 ± 0.7 kcal/mol
- C=N/N=C/C=N.CSC#N: barrier 75.5 ± 2.1 kcal/mol; energy change +15.7 ± 0.7 kcal/mol
- C/N=N/C1=CNC(=N)SC1: barrier 80.5 ± 0.7 kcal/mol; energy change -18.1 ± 0.7 kcal/mol

---

C=CC(C)CCC(F)F
- C/C=C/C.C=CC(F)F: barrier 58.5 ± 0.6 kcal/mol; energy change +25.2 ± 0.6 kcal/mol
- C=CC(C)C/C=C/F.F: barrier 69.0 ± 0.6 kcal/mol; energy change +22.8 ± 0.6 kcal/mol
- C[C@@H]1[C@H](C)[C@H]1CC(F)F: barrier 80.4 ± 2.1 kcal/mol; energy change +4.6 ± 0.6 kcal/mol
- C=C.C=CCCC(F)F: barrier 85.1 ± 2.1 kcal/mol; energy change +27.3 ± 0.6 kcal/mol
- C[C@@H]1CC[C@H](F)[C@@H]1CF: barrier 92.2 ± 0.6 kcal/mol; energy change -8.6 ± 0.6 kcal/mol
- C[C@@H]1CCC(F)(F)[C@@H]1C: barrier 94.4 ± 0.7 kcal/mol; energy change -20.0 ± 0.6 kcal/mol
- CC1CCC(F)(F)CC1: barrier 103.7 ± 0.7 kcal/mol; energy change -27.8 ± 0.6 kcal/mol